[R]C(=C)COC=C: computed barriers for 13 substituents R (electronic energies, gas phase; closed-shell steps only; lowest routes found; from a machine-learned potential)

R = ethynyl: C#CC(=C)COC=C → C#CC1=CC(C)OC1

barrier, reaction energy (kcal/mol)
isopropyl: 89.8 ± 0.4, -19.8 ± 0.4
fluoromethyl: 88.2 ± 0.6, -18.0 ± 0.6
ethynyl: 87.7 ± 0.3, -18.9 ± 0.3
dimethylamino: 90.2 ± 0.6, -18.8 ± 0.6
trifluoromethyl: 86.0 ± 0.7, -18.1 ± 0.7
hydroxymethyl: 92.2 ± 0.3, -18.4 ± 0.3
amino: 92.1 ± 0.5, -16.0 ± 0.5
bromo: 81.3 ± 0.5, -17.2 ± 0.5
dimethylphosphino: 88.5 ± 0.6, -20.0 ± 0.6
silyl: 88.1 ± 0.5, -20.0 ± 0.5
methoxycarbonyl: 84.5 ± 0.4, -19.5 ± 0.4
fluoro: 85.2 ± 0.5, -15.6 ± 0.5
cyano: 83.1 ± 0.6, -19.6 ± 0.6